Lowest calculated barriers found (electronic energies, gas phase; products apart; closed-shell steps only)

Start: C=C1CC(O)OC(C(=C)C)=N1
→ C=C(CC=O)NC(=O)C(=C)C: barrier 172 ± 3 kJ/mol; reaction energy -5 ± 3 kJ/mol
→ C=C(CC=O)/N=C(\O)C(=C)C: barrier 220 ± 3 kJ/mol; reaction energy 29 ± 3 kJ/mol
→ C=C=NC(=O)C(=C)C.C=CO: barrier 247 ± 3 kJ/mol; reaction energy 192 ± 3 kJ/mol  (retro-[4+2] cycloaddition)
→ C=C(C)/C=N/C(=C)CC(=O)O: barrier 319 ± 3 kJ/mol; reaction energy -17 ± 3 kJ/mol

Start: CCCCC(N)/C=C(/C)Br
→ Br.C=C=CC(N)CCCC: barrier 258 ± 3 kJ/mol; reaction energy 140 ± 3 kJ/mol  (loss of hydrogen bromide)
→ C=C(Br)/C=C/CCCC.N: barrier 306 ± 3 kJ/mol; reaction energy 58 ± 3 kJ/mol  (loss of ammonia)
→ C=C.CCC(N)/C=C(/C)Br: barrier 401 ± 9 kJ/mol; reaction energy 104 ± 3 kJ/mol  (loss of ethylene)

Start: CC(C)C[C@@H](F)[C@H](O)BN
→ CC(C)/C=C\C(O)BN.F: barrier 251 ± 3 kJ/mol; reaction energy 84 ± 3 kJ/mol  (loss of hydrogen fluoride)
→ CC(C)C/C=C(/O)BN.F: barrier 273 ± 3 kJ/mol; reaction energy 54 ± 3 kJ/mol  (loss of hydrogen fluoride)
→ CC(C)C/C(F)=C\BN.O: barrier 319 ± 3 kJ/mol; reaction energy 26 ± 3 kJ/mol  (loss of water)
→ B=N.CC(C)CC(F)CO: barrier 402 ± 3 kJ/mol; reaction energy 146 ± 3 kJ/mol
→ CC(C)CC(F)CB(N)O: barrier 434 ± 3 kJ/mol; reaction energy -187 ± 3 kJ/mol

Start: COC1(F)NC(F)=C1O
→ CO/C(F)=C(/O)C(=N)F: barrier 107 ± 3 kJ/mol; reaction energy -82 ± 3 kJ/mol  (ring opening)
→ COC(F)(C=O)N[C]F: barrier 269 ± 3 kJ/mol; reaction energy 23 ± 3 kJ/mol
→ CN/C(F)=C(/O)C(=O)F: barrier 289 ± 3 kJ/mol; reaction energy -182 ± 3 kJ/mol
→ CF.O=C1NC(F)=C1O: barrier 327 ± 3 kJ/mol; reaction energy 69 ± 3 kJ/mol  (loss of fluoromethane)

Start: C/C=C(/C)S/C=C\N
→ CC[C@@]1(C)S[C@H]1C=N: barrier 185 ± 3 kJ/mol; reaction energy -15 ± 2 kJ/mol
→ C=C[C@@]1(C)S[C@H]1CN: barrier 217 ± 2 kJ/mol; reaction energy 18 ± 2 kJ/mol
→ C/C=C/C.N=CC=S: barrier 231 ± 2 kJ/mol; reaction energy 106 ± 2 kJ/mol
→ C=C=CC.NCC=S: barrier 291 ± 2 kJ/mol; reaction energy 187 ± 2 kJ/mol

Start: CC(=O)[S+]=C=NCCC#N
→ C=C=N/C(N=C)=[S+]\C(C)=O: barrier 195 ± 3 kJ/mol; reaction energy 127 ± 3 kJ/mol  ([3,3] sigmatropic shift)

Start: CO[C@@](C)(C(=O)Cl)[C@@H](Cl)CN
→ CO[C@@](C)(Cl)[C@@H](Cl)CN.[C-]#[O+]: barrier 210 ± 3 kJ/mol; reaction energy 26 ± 3 kJ/mol  (loss of carbon monoxide)
→ COC(C)(/C=C/N)C(=O)Cl.Cl: barrier 247 ± 3 kJ/mol; reaction energy 51 ± 3 kJ/mol  (loss of hydrogen chloride)
→ C/C(=C(\O)Cl)C(Cl)CN.C=O: barrier 260 ± 3 kJ/mol; reaction energy 121 ± 3 kJ/mol  (loss of formaldehyde)
→ COC(C)(C(=O)Cl)[C-](Cl)C[NH3+]: barrier 273 ± 3 kJ/mol; reaction energy 256 ± 3 kJ/mol  ([1,3] hydrogen shift)
→ C=C(C(=O)Cl)C(Cl)CN.CO: barrier 294 ± 3 kJ/mol; reaction energy 66 ± 3 kJ/mol  (loss of methanol)
→ C=N.COC(C)(CCl)C(=O)Cl: barrier 454 ± 3 kJ/mol; reaction energy 100 ± 3 kJ/mol

Start: C#CC(=S)C(CC)CCO
→ CCC1CCOC=C=C1S: barrier 191 ± 3 kJ/mol; reaction energy 7 ± 3 kJ/mol
→ C/C=C/CCO.C=C=C=S: barrier 244 ± 3 kJ/mol; reaction energy 102 ± 3 kJ/mol
→ C=C=C=S.CC/C=C\CO: barrier 264 ± 3 kJ/mol; reaction energy 116 ± 3 kJ/mol
→ OCCC1CCCC2=C1S2: barrier 293 ± 3 kJ/mol; reaction energy 30 ± 3 kJ/mol
→ CCC1CCOCC2=C1S2: barrier 308 ± 3 kJ/mol; reaction energy 31 ± 3 kJ/mol
→ C[C@@H]1CC2=C(S2)[C@H]1CCO: barrier 314 ± 9 kJ/mol; reaction energy 92 ± 3 kJ/mol
→ C=C1C(=S)C1(CC)CCO: barrier 322 ± 9 kJ/mol; reaction energy 37 ± 3 kJ/mol
→ C#CC(=S)C(C)CC.C=O: barrier 394 ± 3 kJ/mol; reaction energy 74 ± 3 kJ/mol  (loss of formaldehyde)